Computed reactions and their energies (gas phase, electronic energies; products apart; closed-shell steps only)

Reactions of CO[C@@H]1O[C@H](C)B1C

| product | reaction energy (kJ/mol) | kind |
|---|---|---|
| C=COC(BC)OC | 15 ± 2 |  |


Reactions of CC#CN(C)[C@@H]1NC[C@@H](F)O1

| product | reaction energy (kJ/mol) | kind |
|---|---|---|
| CC=C=NC.FC1CN=CO1 | -2 ± 3 |  |
| CC#CNC.FC1CN=CO1 | 50 ± 3 |  |
| CN=C=C(C)C(F)CNC=O | -100 ± 3 |  |
| CC#CN(C)C(O)N/C=C/F | 76 ± 3 |  |


Reactions of CCC1(OC)C=COC1

| product | reaction energy (kJ/mol) | kind |
|---|---|---|
| C=O.CCC1=CCOC1 | 62 ± 2 | loss of formaldehyde |
| CCc1ccoc1.CO | 1 ± 2 | loss of methanol |
| CCC1=CC(OC)OC1 | -19 ± 2 | [1,3] shift of a group |
| C=C.COC1=CCOC1 | 123 ± 2 | loss of ethylene |
| CC[C@@]1(OC)[C@@H]2CO[C@@H]21 | 163 ± 2 |  |


Reactions of C/C(COCP)=C(/N)O

| product | reaction energy (kJ/mol) | kind |
|---|---|---|
| C/C(COCP)=C(/[NH3+])[O-] | 79 ± 3 | [1,3] hydrogen shift |
| CC(=C=O)COCP.N | 71 ± 3 | loss of ammonia |
| CC(COCP)C(N)=O | -91 ± 3 |  |
| C/C(CO)=C(/N)O.C=P | 65 ± 3 |  |
| C[C@@]1([C@H](N)O)COCP1 | -72 ± 3 |  |
| CC(=C=N)COCP.O | 102 ± 3 | loss of water |


Reactions of CC(=O)C1(C)COCN=C1S

| product | reaction energy (kJ/mol) | kind |
|---|---|---|
| CC(=O)C1(C)COCNC1=S | -28 ± 3 | [1,3] hydrogen shift |
| C/C(O)=C(/C)COCN=C=S | 56 ± 3 |  |
| CC1=C(S)N=COC1.CC=O | 95 ± 3 | loss of acetaldehyde |
| C[C@@H]1O[C@@]2(S)N=COC[C@@]12C | 58 ± 3 |  |
| C=C=O.CC1=C(S)NCOC1 | 134 ± 3 | loss of ketene |
| CC1=COCN=C1S.CC=O | 94 ± 3 | loss of acetaldehyde |


Reactions of O=C=C1COC1Cl

| product | reaction energy (kJ/mol) | kind |
|---|---|---|
| O=C(Cl)C1=COC1 | -60 ± 2 | [1,3] shift of a group |
| C=C(C=O)C(=O)Cl | -145 ± 2 |  |
| C=O.O=C=C=CCl | 82 ± 2 | retro-[2+2] cycloaddition |
| C=C=C=O.O=CCl | 46 ± 2 | retro-[2+2] cycloaddition |


Reactions of C[C@@]12OC[C@@H]1[C@@H]2F

| product | reaction energy (kJ/mol) | kind |
|---|---|---|
| C=O.CC1=CC1F | 90 ± 2 | retro-[2+2] cycloaddition |
| C=C1[C@@H](F)[C@H]1CO | 1 ± 2 |  |


Reactions of O=C1CC2=CC1C(=S)S2

| product | reaction energy (kJ/mol) | kind |
|---|---|---|
| [O-]C1=CC=C(SC#[S+])C1 | -89 ± 9 | ring opening |
| O=C1CC(=S)[C@@H]2C(=S)[C@H]12 | -140 ± 3 | [1,3] shift of a group |
| C=C1SC(=S)[C@@H]2C(=O)[C@H]12 | -127 ± 3 | [1,3] shift of a group |